Calculated reactions and barriers (electronic energies, gas phase; products apart; closed-shell steps only; machine-learned potential, ±0.6 kcal/mol)

O/C=C1\CC[C:2]1([CH3:1])[F:3] → O/C=C1\CC[C:2]1=[CH2:1].[FH:3] (loss of hydrogen fluoride): broken C1–H4, C2–F3; formed F3–H4; ΔE +17 kcal/mol; Ea = 56 kcal/mol

C[C:1]1([F:2])CC/C1=C\[OH:3] → C[C:1]1=C(C=[O:3])CC1.[FH:2] (loss of hydrogen fluoride): broken C1–F2, O3–H4; formed F2–H4; ΔE +6 kcal/mol; Ea = 57 kcal/mol

C[C:1]1([F:2])/C(=C/O)C[CH2:3]1 → C[C:1]1=[CH:3]C/C1=C\O.[FH:2] (loss of hydrogen fluoride): broken C1–F2, C3–H4; formed F2–H4; ΔE +17 kcal/mol; Ea = 57 kcal/mol

CC1(F)C[CH2:1]/[C:2]1=[CH:3]\[OH:4] → CC(F)(C[CH3:1])[CH:2]=[C:3]=[O:4] (rearrangement): broken C1–C2, C3–H5, O4–H6; formed C1–H6, C2–H5; ΔE -14 kcal/mol; Ea = 72 kcal/mol